[4+2] cycloaddition: 11 computed examples (electronic energies, gas phase; relative to separate molecules; ±4 kJ/mol)

barrier, reaction energy in kJ/mol
C=C=CC(C)=S.NSC(N)=C=O>>C=C1C=C(C)SC(=O)C1(N)SN  66  -281
C=C=CC(C)=S.NSC(N)=C=O>>C=C1C=C(C)SC(N)(SN)C1=O  68  -263
C/C=N/C(=O)S.NC(=S)C(=O)F>>C[C@H]1N=C(S)O[C@](F)(C(N)=S)O1  86  -22
C=C(C=N)CC.NC(=S)/C=C\Cl>>CCC1=CN[C@H](C(N)=S)[C@H](Cl)C1  93  -168
COC(P)=S.Fc1cc[nH]c1>>CO[C@]1(P)S[C@H]2C=C(F)[C@@H]1N2  95  22
C=C1CP2CN12.O=C(Cl)/N=N/Br>>ClC1=NN(Br)CC2(CP3CN32)O1  106  -96
CC1C=CC1=S.O=C1N=CC1S>>C[C@H]1C2=C[C@@H]1[C@@H]1[C@H](S)C(=O)N1S2  120  9
C=C(N)C#CCl.CC#CCC>>CCC1=C(C)CC(N)=C=C1Cl  126  -190
C=C1CP2CN12.O=C(Cl)/N=N/Br>>ClC1=NN(Br)C2(CO1)CP1CN12  133  -84
C/C=N/C(=O)S.NC(=S)C(=O)F>>C[C@H]1N=C(S)OS[C@@]1(N)C(=O)F  145  29
CC1C=CC1=S.O=C1N=CC1S>>C[C@H]1C2=C[C@@H]1O[C@@]1(N=C[C@@H]1S)S2  147  123